Computed reactions, easiest found (electronic energies, gas phase; products apart; closed-shell steps only; from a machine-learned potential)

reaction, barrier, reaction energy (kcal/mol)
C=CCc1ccccn1>>C1=C[C@]23C[C@@H]2C[C@H]1C=N3,67.5 ± 0.6,61.8 ± 0.7
C=CCc1ccccn1>>c1ccc(C2CC2)nc1,67.8 ± 0.6,3.1 ± 0.6
C=CCc1ccccn1>>C1=C[C@H]2C3=N[C@@H]1C[C@@H]2C3,76.9 ± 0.7,58.0 ± 0.6
C=CCc1ccccn1>>C=C[C@H]1[C@H]2C=CC=CN12,77.1 ± 2.1,47.2 ± 0.6
OCCc1cccnc1>>C=C1C=CC=NC1.C=O,64.0 ± 0.6,49.7 ± 0.6
OCCc1cccnc1>>C=Cc1cccnc1.O,68.6 ± 0.6,10.6 ± 0.6
OCCc1cccnc1>>C1=NC=C2CCOC2C1,81.1 ± 0.7,25.0 ± 0.6
OCCc1cccnc1>>O[C@H]1C[C@@]12C=CCN=C2,84.6 ± 0.7,38.6 ± 0.6
OCCc1cccnc1>>C1=C[C@H]2CCO[C@@H]2N=C1,88.9 ± 0.7,27.6 ± 0.6
OCCc1cccnc1>>C=O.Cc1cccnc1,93.0 ± 0.6,19.0 ± 0.6
Cc1cccnc1-c1ccc(F)cc1>>C=c1cccn/c1=C1\C=CC(F)=CC1,62.3 ± 1.1,51.5 ± 1.0
NC(=O)c1cccnc1OO>>N=C(O)c1cccnc1OO,52.0 ± 0.8,13.0 ± 0.8
NC(=O)c1cccnc1OO>>N=C=O.OOc1ccccn1,81.6 ± 0.9,18.6 ± 0.8
CC(=O)Nc1ncccc1C1CCC1>>CCC/C=C1\C=CC=N\C1=N/C(C)=O,67.7 ± 1.0,22.7 ± 1.0
CC#Cc1ncccc1[N+](=O)[O-]>>CC1=C=c2ncccc2=[N+]([O-])O1,40.5 ± 0.9,36.4 ± 2.2
CC#Cc1ncccc1[N+](=O)[O-]>>CC#Cc1ncccc1ON=O,59.8 ± 0.9,-3.2 ± 0.8
O=C(O)Cc1cccnc1>>C=C1C=CC=NC1.O=C=O,59.3 ± 0.7,24.1 ± 0.7
O=C(O)Cc1cccnc1>>C=C1C=NC=CC1.O=C=O,61.5 ± 0.8,25.2 ± 0.7
O=C(O)Cc1cccnc1>>Cc1cccnc1.O=C=O,74.6 ± 0.7,-6.6 ± 0.7
O=C(O)Cc1cccnc1>>O.O=C=Cc1cccnc1,74.6 ± 0.7,34.1 ± 0.7
O=C(O)Cc1cccnc1>>O=C1CC2=CN=CCC2O1,84.4 ± 0.7,25.6 ± 0.7
O=C(O)Cc1cccnc1>>O=C1C[C@H]2C=CC=N[C@@H]2O1,87.3 ± 0.7,28.7 ± 0.7
OB(O)c1ccccn1>>O=BO.c1ccncc1,76.6 ± 0.6,31.6 ± 0.6
OB(O)c1ccccn1>>OB1OC12CC=CC=N2,84.5 ± 0.7,65.9 ± 0.6
OB(O)c1ccccn1>>OB(O)[C@]12N=C[C@@H]3[C@H]1[C@@H]32,94.8 ± 0.6,64.0 ± 0.7
OB(O)c1ccccn1>>OB(O)C1=NC=C=CC1,112.5 ± 0.7,76.4 ± 0.6
CS(=O)(=O)c1cccnc1OO>>CS(=O)(OO)=C1C=CC=NC1=O,61.3 ± 0.8,33.3 ± 0.8
CS(=O)(=O)c1cccnc1OO>>C=S(=O)(O)c1cccnc1OO,64.9 ± 0.8,46.2 ± 0.8
CS(=O)(=O)c1cccnc1OO>>CS1(=O)=C2C=CC(N=C2OO)O1,81.9 ± 0.9,78.0 ± 0.9
O=[N+]([O-])c1cccnc1OS(=O)(=O)O>>O=C1N=CC=C/C1=[N+](\[O-])OS(=O)(=O)O,59.5 ± 1.0,22.4 ± 1.0
O=[N+]([O-])c1cccnc1OS(=O)(=O)O>>O=NOc1cccnc1OS(=O)(=O)O,64.2 ± 1.0,-4.9 ± 1.0
O=[N+]([O-])c1cccnc1OS(=O)(=O)O>>O=Nc1cccnc1OS(=O)(=O)OO,109.5 ± 2.4,58.2 ± 1.0
Clc1ncccc1C1CO1>>O=CCc1cccnc1Cl,53.5 ± 2.1,-21.1 ± 0.7
Clc1ncccc1C1CO1>>CC(=O)c1cccnc1Cl,62.7 ± 2.1,-25.2 ± 0.7
Clc1ncccc1C1CO1>>O=C/C=C1/C=CC=NC1Cl,82.9 ± 2.2,7.8 ± 0.7
Clc1ncccc1C1CO1>>ClC1=NC2C=CC1=CCO2,85.3 ± 0.8,54.9 ± 0.7
Clc1ncccc1C1CO1>>ClC1=NC2C=CC1=COC2,96.6 ± 2.1,54.3 ± 0.7
Clc1ncccc1C1CO1>>ClC1=NCC=C[C@]12[C@H]1O[C@H]12,104.0 ± 0.7,64.6 ± 0.7
COCc1ncccc1C(N)=O>>COCc1ncccc1C(=N)O,46.4 ± 0.8,13.3 ± 0.8
COCc1ncccc1C(N)=O>>CO/C=c1/nccc/c1=C(\N)O,54.9 ± 0.8,37.0 ± 0.8
COCc1ncccc1C(N)=O>>C=C1N=CC=CC1C(N)=O.C=O,72.4 ± 0.8,41.7 ± 0.8
COCc1ncccc1C(N)=O>>COCc1ccccn1.N=C=O,81.5 ± 0.9,18.7 ± 0.8